Calculated barriers (gas phase, no zero-point energy; relative to separate molecules; closed-shell steps only; machine-learned potential, ±0.8 kcal/mol)

C[O:1][C:2](C)(O)[OH:3].ClC[C:4]1=C[S:5]1>>C[C:2](O)=[O:3].C[O:1]/[C:4](=C\[SH:5])CCl
broken O1-C2, O3-H6, C4-S5; formed O1-C4, H6-S5
barrier 21.5 kcal/mol

COC(C)(O)[OH:1].ClC[C:2]1=[CH:3]S1>>CO[C@](C)(O)[O:1][C@@H:3]1S[C@H:2]1CCl
broken O1-H4; formed O1-C3, H4-C2
barrier 36.7 kcal/mol

* * *

O[C@H](P)[C@@H]1C[NH:1]1.[NH2+]=[CH:5]B([CH:3]=[CH2:2])[O-:4]>>N[C@@H:5]1B([CH2:3][CH2:2][N:1]2C[C@H]2[C@H](O)P)[O:4]1
broken N1-H6; formed N1-C2, H6-C3, O4-C5
barrier 77.5 kcal/mol

* * *

CC#CC1=[N:1][NH:2]1.CSN1CC1[SH:3]>>CC#C/C(=[N:1]\[SH+:3]C1CN1SC)[NH-:2]
broken N1-N2; formed N1-S3
barrier 14.0 kcal/mol

CSN1C[CH:3]1S.C[C:1]#CC1=[N:2]N1>>CSN1C[C:3]1(S)[C:1](C)=C=C1N[NH:2]1
broken C3-H4; formed C1-C3, N2-H4
barrier 61.2 kcal/mol